Calculated relative energies of isomers, kcal/mol (electronic energies, gas phase; best shapes found)

| isomer | energy |
|---|---|
| C=C1CONC(F)(S)C1 | 0.0 |
| C=C(C)CO/N=C(/F)S | 8.8 ± 0.6 |
| C=C(C)CC(F)(S)N=O | 15.4 ± 0.6 |
| C=C(C)CC(F)([S-])[NH+]=O | 27.2 ± 0.7 |

| isomer | energy |
|---|---|
| CC(C)C(C=N)C/C=C\B(O)O | 0.0 |
| C=C[C@@H]1NC[C@H](C(C)C)OB1O | 3.4 ± 0.8 |
| C=CC(N/C=C/C(C)C)B(O)O | 8.3 ± 0.8 |
| C=C[C@@H](N[C@H]1C[C@H](C)C1)B(O)O | 15.0 ± 0.8 |

| isomer | energy |
|---|---|
| N=CC(Cl)C/C=C\c1ccncc1 | 0.0 |
| C=CC(N/C=C\Cl)c1ccncc1 | 7.9 ± 0.9 |
| C=C/C=C1/C=CN=C[C@@H]1[C@@H](Cl)C=N | 26.4 ± 0.9 |

| isomer | energy |
|---|---|
| C=C=CSNB=O | 0.0 |
| N=BCC(=O)C=S | 6.2 ± 0.5 |
| C1=[S+]N[B-]23CC12O3 | 46.3 ± 0.5 |

| isomer | energy |
|---|---|
| C=NCNCS | 0.0 |
| CN1CN1CS | 27.2 ± 0.4 |
| CN1C[NH+]1C[S-] | 55.8 ± 0.4 |

| isomer | energy |
|---|---|
| CC(=O)C(C)(C)C(=O)/C=N\O | 0.0 |
| CC(=O)C(C)(C)C1(O)C=NO1 | 13.8 ± 0.8 |
| CC(=O)C(C)(C)C(=O)CN=O | 15.2 ± 0.8 |
| C[C@@H]1O[C@@H](N=O)C(=O)C1(C)C | 16.1 ± 0.8 |
| CC(=O)C(C)(C)C([O-])=C=[NH+]O | 28.6 ± 0.8 |

| isomer | energy |
|---|---|
| C[C@@H]1CN=C([C@H](S)Br)[C@@H]1F | 0.0 |
| C[C@@H]1CN/C(=C(\S)Br)[C@@H]1F | 2.0 ± 0.7 |
| C[C@@H]1CN[C@@](Br)(C=S)[C@@H]1F | 2.9 ± 0.7 |
| CC1CN=C([CH-][SH+]Br)C1F | 21.5 ± 0.7 |

| isomer | energy |
|---|---|
| CC(=O)C(C)(C)N | 0.0 |
| CC(C)(N)CC=O | 5.6 ± 0.5 |
| CC(=N)C(C)CO | 8.0 ± 0.5 |
| CC(C)(N)C1CO1 | 27.3 ± 0.5 |
| CC(C)([NH3+])[C-]1CO1 | 97.8 ± 0.5 |

| isomer | energy |
|---|---|
| CC(C)[SiH](F)NN | 0.0 |
| CC(C)(F)N[SiH2]N | 0.7 ± 0.5 |
| CC(C)(F)[SiH2]NN | 57.2 ± 0.5 |
| CC(C)(F)[SiH-]N[NH3+] | 101.6 ± 0.5 |

| isomer | energy |
|---|---|
| CS/C=N/S | 0.0 |
| CS/C=[NH+]/[S-] | 9.1 ± 2.0 |
| CSCN=S | 20.6 ± 2.0 |
| C/[S+]=N\C[S-] | 47.5 ± 2.0 |